Calculated reactions, lowest barriers found (gas phase, no zero-point energy; relative to separate molecules; products apart, ions in contact; closed-shell steps only; machine-learned potential)

From C[SiH](C)O.C[Si](C)(N)S

| product | barrier (kJ/mol) | reaction energy (kJ/mol) |
|---|---|---|
| C.C[SiH](C)O[Si](C)(N)S | 162 ± 3 | -139 ± 3 |
| C[Si](C)(O)N[Si](C)(C)S.[H][H] | 172 ± 3 | -71 ± 3 |
| C.C[SiH](O)S[Si](C)(C)N | 212 ± 3 | -97 ± 3 |


From [SiH3]C1CCCCO1

| product | barrier (kJ/mol) | reaction energy (kJ/mol) |
|---|---|---|
| C1CCO[SiH2]CC1 | 252 ± 2 | -163 ± 2 |
| [SiH2-]C1CCCC[OH+]1 | 275 ± 2 | 273 ± 2 |
| OCCC/C=C/[SiH3] | 329 ± 2 | 35 ± 2 |
| C=CCCC(O)[SiH3] | 340 ± 2 | 56 ± 2 |
| CCCCC(=O)[SiH3] | 344 ± 9 | 4 ± 2 |
| O=CCCCC[SiH3] | 350 ± 9 | -5 ± 2 |


From CP1C=NC1(C)SOO

| product | barrier (kJ/mol) | reaction energy (kJ/mol) |
|---|---|---|
| CP1C=NC1(C)[S+]=O.[OH-] | 49 ± 9 | 40 ± 9 |
| C/P=C/N=C(\C)SOO | 110 ± 3 | -6 ± 3 |
| C/P=C\N=C(/C)SOO | 119 ± 3 | -12 ± 3 |
| C#N.C/P=C(/C)SOO | 186 ± 9 | 30 ± 3 |
| C#N.C/P=C(\C)SOO | 206 ± 9 | 37 ± 3 |


From O=C1CCC1(O)CO

| product | barrier (kJ/mol) | reaction energy (kJ/mol) |
|---|---|---|
| C=O.OC1=C(O)CC1 | 178 ± 1 | 150 ± 1 |
| OC[C@@]12CC[C@]1(O)O2 | 214 ± 1 | 94 ± 1 |
| C=C.O=C=C(O)CO | 235 ± 2 | 171 ± 1 |
| O[C@@]12CC[C@]1(O)OC2 | 243 ± 1 | 66 ± 1 |
| CCC1(O)COC1=O | 298 ± 1 | -52 ± 1 |
| CCC(=O)C(=O)CO | 331 ± 2 | -53 ± 1 |
| OCC1(O)CC=C1O | 351 ± 1 | 59 ± 1 |


From O=C=C/C=N/S

| product | barrier (kJ/mol) | reaction energy (kJ/mol) |
|---|---|---|
| O=C1C=CN1S | 81 ± 2 | 46 ± 2 |
| O=C=C=CNS | 218 ± 2 | 49 ± 2 |
| O=C1CC2SN12 | 312 ± 2 | 32 ± 2 |
| [O-]C#CCN=[SH+] | 326 ± 9 | 288 ± 9 |
| C=C=NS.[C-]#[O+] | 340 ± 2 | 53 ± 2 |
| O[C]C=C=NS | 344 ± 2 | 257 ± 2 |


From CNC1(F)CCC1(N)N

| product | barrier (kJ/mol) | reaction energy (kJ/mol) |
|---|---|---|
| C/N=C1\CCC1(N)N.F | 141 ± 3 | 67 ± 3 |
| CNC1=CCC1(N)N.F | 166 ± 3 | 87 ± 3 |
| C/N=C(\F)CC[C-](N)[NH3+] | 245 ± 3 | 211 ± 3 |
| CNC1(F)CC=C1N.N | 315 ± 3 | 93 ± 3 |
| C/N=C(\F)CCC(N)N | 372 ± 3 | -23 ± 3 |
| CCC(N)(N)/C(F)=N/C | 386 ± 3 | -25 ± 3 |